Easiest reactions found, calculated (electronic energies, gas phase; relative to separate molecules; products apart, ions in contact; closed-shell steps only; from a machine-learned potential)

Start: CCCCC(C)(P)OC(C)C
- CC(C)O.CCCCC(C)=P: activation energy 51 ± 1 kcal/mol, reaction energy 11 ± 1 kcal/mol
- C=C(CCCC)OC(C)C.P: activation energy 59 ± 1 kcal/mol, reaction energy 17 ± 1 kcal/mol
- C=CC.CCCCC(C)(O)P: activation energy 67 ± 1 kcal/mol, reaction energy 17 ± 1 kcal/mol  (loss of propene)

Start: CC(=O)NCO/C=C/C1CO1
- C=NC(C)=O.O=CCC1CO1: activation energy 46 ± 1 kcal/mol, reaction energy 20 ± 1 kcal/mol
- CC(=O)NCOC/C=C\C=O: activation energy 50 ± 1 kcal/mol, reaction energy -19 ± 1 kcal/mol
- C=NC(C)=O.O/C=C/C1CO1: activation energy 61 ± 1 kcal/mol, reaction energy 26 ± 1 kcal/mol
- CC(=O)/C=C/OCNC(C)=O: activation energy 67 ± 2 kcal/mol, reaction energy -32 ± 1 kcal/mol
- C=C=O.NCO/C=C/C1CO1: activation energy 80 ± 1 kcal/mol, reaction energy 41 ± 1 kcal/mol  (loss of ketene)
- C.O=C=NCO/C=C/C1CO1: activation energy 91 ± 1 kcal/mol, reaction energy 19 ± 1 kcal/mol  (loss of methane)

Start: Br.O=C(CCCl)OP(=O)(O)O
- O=C(CCCl)O[P+](O)(O)O.[Br-]: activation energy -5 ± 1 kcal/mol, reaction energy -6 ± 1 kcal/mol  (hydrogen transfer between molecules)
- O=C(Br)CCCl.O=P(O)(O)O: activation energy 25 ± 1 kcal/mol, reaction energy 3 ± 1 kcal/mol

Start: O=C(CC1CCC1)OP(=O)(O)O
- O=C=CC1CCC1.O=P(O)(O)O: activation energy 42 ± 1 kcal/mol, reaction energy 33 ± 1 kcal/mol
- C=C.C=CCC(=O)OP(=O)(O)O: activation energy 70 ± 2 kcal/mol, reaction energy 24 ± 1 kcal/mol  (retro-[2+2] cycloaddition)
- C=CC(C)CC(=O)OP(=O)(O)O: activation energy 80 ± 2 kcal/mol, reaction energy -4 ± 1 kcal/mol
- O=C1O[PH](O)(O)OC1C1CCC1: activation energy 122 ± 1 kcal/mol, reaction energy 35 ± 1 kcal/mol

Start: NC(=O)/C=C/OCC=O
- C=COC(C=O)C(N)=O: activation energy 47 ± 1 kcal/mol, reaction energy 3 ± 1 kcal/mol  ([3,3] sigmatropic shift)
- N=C(O)/C=C/OCC=O: activation energy 49 ± 1 kcal/mol, reaction energy 13 ± 1 kcal/mol  ([1,3] hydrogen shift)
- NC(O)=C=COCC=O: activation energy 70 ± 1 kcal/mol, reaction energy 41 ± 1 kcal/mol  ([1,3] hydrogen shift)
- NC(=O)/C=C/O/C=C/O: activation energy 74 ± 1 kcal/mol, reaction energy 11 ± 1 kcal/mol  ([1,3] hydrogen shift)
- C=COCC=O.N=C=O: activation energy 74 ± 1 kcal/mol, reaction energy 19 ± 1 kcal/mol  (loss of isocyanic acid)
- O=CCOCC1NC1=O: activation energy 89 ± 1 kcal/mol, reaction energy 40 ± 1 kcal/mol

Start: S/C=C/OCc1cccs1
- C=C1SC=C[C@H]1[C@H](S)C=O: activation energy 32 ± 1 kcal/mol, reaction energy -2 ± 1 kcal/mol  ([3,3] sigmatropic shift)
- c1csc(COC2CS2)c1: activation energy 47 ± 1 kcal/mol, reaction energy -4 ± 1 kcal/mol
- C=C1CC=CS1.O=C=CS: activation energy 53 ± 1 kcal/mol, reaction energy 23 ± 1 kcal/mol
- S=CCOCc1cccs1: activation energy 60 ± 1 kcal/mol, reaction energy 1 ± 1 kcal/mol  ([1,3] hydrogen shift)
- C#COCc1cccs1.S: activation energy 91 ± 1 kcal/mol, reaction energy 41 ± 1 kcal/mol  (loss of hydrogen sulfide)

Start: CC[C@]1(C)CCC[C@@H]1SC
- CCC1(C)C=CCC1.CS: activation energy 68 ± 1 kcal/mol, reaction energy 21 ± 1 kcal/mol  (loss of methanethiol)

Start: CC(=O)OP(=O)(O)O
- C=C=O.O=P(O)(O)O: activation energy 42 ± 1 kcal/mol, reaction energy 33 ± 1 kcal/mol  (loss of ketene)
- CC(=O)[OH+]P(=O)([O-])O: activation energy 48 ± 1 kcal/mol, reaction energy 33 ± 1 kcal/mol  ([1,3] hydrogen shift)
- CC(=O)O.O=P(=O)O: activation energy 50 ± 1 kcal/mol, reaction energy 52 ± 1 kcal/mol  (loss of acetic acid)

Start: CC[C@]12O[C@H]1CS2
- CCC(=O)C1CS1: activation energy 41 ± 1 kcal/mol, reaction energy -27 ± 1 kcal/mol
- C=COC(=S)CC: activation energy 46 ± 2 kcal/mol, reaction energy -16 ± 1 kcal/mol
- C=[S+]/C(=C\[O-])CC: activation energy 48 ± 1 kcal/mol, reaction energy 6 ± 1 kcal/mol

Start: C/C(O)=C(/SC#N)C(C)C
- C#N.CC(=O)C(=S)C(C)C: activation energy 49 ± 1 kcal/mol, reaction energy 15 ± 1 kcal/mol  (loss of hydrogen cyanide)
- C.CC(C)C(=C=O)SC#N: activation energy 98 ± 1 kcal/mol, reaction energy 19 ± 1 kcal/mol  (loss of methane)

Start: C=C=N/C=C/C(O)/C=N\C
- C=C1N=C[C@H]1[C@@H](O)/C=N\C: activation energy 39 ± 1 kcal/mol, reaction energy 0 ± 1 kcal/mol  (ring closure (ring of 4))
- C=C1N=C=CC(O)CN1C: activation energy 73 ± 1 kcal/mol, reaction energy -4 ± 1 kcal/mol

Start: C=C=C1C=NNC1
- C=C=C1C=[NH+][N-]C1: activation energy 62 ± 1 kcal/mol, reaction energy 21 ± 1 kcal/mol  (hydrogen shift)
- C=C=C=C[N-][NH+]=C: activation energy 66 ± 1 kcal/mol, reaction energy 42 ± 1 kcal/mol  (ring opening)
- C=C=C1[C]NNC1: activation energy 76 ± 1 kcal/mol, reaction energy 38 ± 1 kcal/mol  ([1,2] hydrogen shift)
- C=CC1=CN=NC1: activation energy 83 ± 1 kcal/mol, reaction energy -15 ± 1 kcal/mol  ([1,5] hydrogen shift)